Computed reactions, easiest found (electronic energies, gas phase; reactants and products apart; ±3 kJ/mol)

**C=C=CON=C=C/C=N\C**
* C=C=CO/N=C/C=C\N=C, barrier 93 kJ/mol, energy change -83 kJ/mol  ([1,5] hydrogen shift)


**C=C1NC1=O.CCSSC**
* CC1=NC1=O.CCSSC, barrier 180 kJ/mol, energy change -52 kJ/mol  (hydrogen shift, carried by another molecule)